Computed reactant, transition state and product (gas phase, electronic energies; ±0.5 kcal/mol)

CC(N)(F)/C=C\N → C/C(N)=C\C=N.F (loss of hydrogen fluoride)

Start (Å)
C 0.234 1.611 -0.194
C 0.714 0.216 0.145
N 1.893 0.267 0.926
F 1.003 -0.396 -1.131
C -0.324 -0.624 0.823
C -1.373 -1.191 0.209
N -1.683 -1.113 -1.137
H -0.022 2.135 0.723
H 1.016 2.161 -0.717
H -0.646 1.554 -0.831
H 2.614 0.799 0.461
H 2.239 -0.662 1.121
H -0.244 -0.708 1.895
H -2.095 -1.730 0.806
H -0.893 -0.935 -1.736
H -2.279 -1.845 -1.478

Saddle point (Å), 18.1 kcal/mol above the start
C 0.151 1.529 -0.243
C 0.600 0.278 0.440
N 1.835 0.303 0.927
F 0.864 -0.509 -1.583
C -0.312 -0.681 0.961
C -1.364 -1.183 0.230
N -1.484 -0.993 -1.077
H 0.020 2.290 0.530
H 0.891 1.854 -0.967
H -0.794 1.375 -0.748
H 2.488 0.963 0.542
H 2.217 -0.540 1.314
H -0.100 -1.112 1.929
H -2.094 -1.810 0.727
H -0.534 -0.755 -1.545
H -2.226 -1.470 -1.555

Product (Å), +0.5 kcal/mol from the start
C 0.338 1.331 -0.248
C 0.577 0.273 0.779
N 1.579 0.569 1.665
F 0.179 -0.177 -2.960
C -0.156 -0.862 0.924
C -1.257 -1.291 0.105
N -1.482 -0.935 -1.113
H 0.586 2.306 0.171
H 0.953 1.155 -1.130
H -0.695 1.330 -0.578
H 2.237 1.278 1.401
H 1.952 -0.177 2.225
H 0.057 -1.493 1.779
H -1.933 -1.996 0.590
H -0.439 -0.416 -2.268
H -2.337 -1.357 -1.460

Bond lengths, start to saddle to product (Å; atoms in order): C2-F4 1.44, 2.19, 3.79; N7-H15 1.01, 1.09, 1.64; F4-H15 2.06, 1.42, 0.96